Isomers, calculated energies in kcal/mol (electronic energies, gas phase; best shapes found; ±0.6 kcal/mol)

O[C@@]12CCC[C@@H]1SSC2 < O[C@@]12CC[C@@H](C1)SSC2 < CCC1SSC=C1CO < OC[C@@]12CC[C@@H]1SSC2 < OCC1(CS)CCC1=S < OC[C@@]1(C=S)CC[C@@H]1S < OCC1(CSS)C=CC1
0.0, 1.5, 21.2, 21.5, 39.4, 43.8, 46.9

---

C/C=C(\C)CNC(C)=O < CC1=C(C)C(C)(O)NC1 < CC(=O)/C(C)=C(/C)CN < CC(=C/N)/C(C)=C(/C)O < C/C(O)=C(C)/C(C)=C/N < C=C(O)/C(C)=C(/C)CN
0.0, 5.1, 13.9, 15.2, 17.8, 26.6

---

C/C(=C/S)N=C1CC(ON)C1 < C=C(C=S)N[C@H]1C[C@@H](ON)C1 < C/C(C=S)=N/[C@H]1C[C@@H](ON)C1 < C/C(CS)=N\C1=CC(ON)C1 < C/C(C=S)=N/[C@H]1C[C@H](ON)C1 < CC1=N[C]C[C@@H](ON)C[C@H]1S
0.0, 0.7, 5.0, 5.3, 5.9, 26.3

---

C=C/C=C(\N)C=C < C=C/C=C(/N)C=C < C=CC1(N)C=CC1 < N[C@@]12C=C[C@@H]1CC2 < C[C@@H]1N[C@]12C=CC2 < C[C@@H]1[C@@H]2C=C[C@]12N < C=[C-]C1([NH3+])C=CC1
0.0, 1.2, 19.4, 22.3, 29.6, 36.2, 90.6